Calculated reaction energies (gas phase, electronic energies; relative to separate molecules; products apart, ions in contact; closed-shell steps only; ±3 kJ/mol)

From CS(=O)COS(C)(=O)=O.[CH2-][S+](C)C
* C=S(=O)([O-])OCS(C)=O.C[S+](C)C, ΔE 14 kJ/mol

* * *

From CCC(C)(C)CC(C)(O)F
* CCC(C)(C)CC(C)=O.F, ΔE 31 kJ/mol
* CCC(C)(C)/C=C(\C)F.O, ΔE 95 kJ/mol
* C.CCC(C)(C)CC(=O)F, ΔE 5 kJ/mol
* C.CC/C(C)=C/C(C)(O)F, ΔE 77 kJ/mol

* * *

From BrC1=C[C@@H]2C[C@H]12.c1noc2c1OCN2
* Br[C@]1([C@@]23C=NOC2=NCO3)C[C@@H]2C[C@@H]21, ΔE -175 kJ/mol
* Br[C@H]1[C@H]2C[C@H]2[C@@H]1[C@]12C=NOC1=NCO2, ΔE -177 kJ/mol
* Br[C@H]1[C@H]2C[C@H]2[C@@H]1[C@@]12C=NOC1=NCO2, ΔE -177 kJ/mol
* Br[C@@H]1C[C@@H]2C[C@@H]21.c1nc2oncc2o1, ΔE -162 kJ/mol

* * *

From C=C(C)CN1NN1.CO/C(F)=N/O
* CO[C@@](F)(C[C@H](C)CN1NN1)N=O, ΔE -35 kJ/mol

* * *

From C=NC(O)(F)SC=S
* O/C(F)=N\CSC=S, ΔE -48 kJ/mol
* O/C(F)=N/CSC=S, ΔE -57 kJ/mol
* C/N=C(\O)F.S=C=S, ΔE -76 kJ/mol
* C=NC(=O)SC=S.F, ΔE -6 kJ/mol
* OC1=NCSC(F)S1, ΔE -85 kJ/mol

* * *

From C=C(C)C1(C)N=CN1C
* C=C(C)/C(C)=N\C=N\C, ΔE -44 kJ/mol
* C#N.C=C(C)/C(C)=N/C, ΔE -13 kJ/mol

* * *

From C[C@@H](N)[C@](C)(CON)OC=S
* C.CC(C=N)(CON)OC=S, ΔE 77 kJ/mol

* * *

From CC1CC(=C=NC(C)Cl)C1
* C=CCl.C[C@H]1C[C@H](C#N)C1, ΔE -17 kJ/mol
* C=CN=C=C1CC(C)C1.Cl, ΔE 85 kJ/mol